Isomers, calculated energies in kcal/mol (electronic energies, gas phase; best shapes found; machine-learned potential, ±0.6 kcal/mol)

isomer,energy
O[C@@H]1O[C@H]2SC[C@@H]1S2,0.0
O=C[C@@H]1CS[C@H](O)S1,2.9
O[C@H]1C=CS[C@@H](S)O1,15.0

isomer,energy
C[C@@H]1CC(=S)N(O)[C@H](C)C1,0.0
C/C(CC(C)CC=S)=N\O,24.9
CC1C=C([S-])[NH+](O)C(C)C1,30.3

isomer,energy
C=C1C[C@@H](/C=C/C)C[C@H]1C,0.0
C=C1C[C@@]2(C[C@H]1C)C[C@@H]2C,7.4
C=C(C)C(C)CC1=C(C)C1,42.4

isomer,energy
CCCC(=C=C=O)SC,0.0
CC[C@@H]1C(=C=O)[C@@H]1SC,12.5
CCC1C([C]O)=C1SC,71.9
CC/C=C(\[C]O)[C]SC,81.6